Loss of chloromethane: 6 computed examples (electronic energies, gas phase; products apart, ions in contact; closed-shell steps only)

barrier, reaction energy in kcal/mol
- NCCO[SiH2]CCl → C1CO[SiH2]N1.CCl: 49 ± 1, -4 ± 1
- COCCO[SiH2]Cl → C1CO[SiH2]O1.CCl: 69 ± 1, 8 ± 1
- CC(Cl)C#[N+]C(C)(C)C → CC=C=[N+]=C(C)C.CCl: 97 ± 2, 24 ± 1
- C=N/C(N)=C(\Cl)CCCl → C=NC(=N)C(=C)Cl.CCl: 68 ± 1, 20 ± 1
- NC(=O)CO[SiH2]CCl → CCl.O=C1CO[SiH2]N1: 61 ± 1, -7 ± 1
- ClCO[SiH2]Oc1ccccc1 → CCl.O=[SiH]Oc1ccccc1: 92 ± 1, 20 ± 1